Calculated reaction energies (electronic energies, gas phase; reactants and products apart; closed-shell steps only)

Start: C=C/N=C\Cl.OC1=NC1

| product | reaction energy (kcal/mol) |
|---|---|
| C=C/N=C\Cl.O=C1CN1 | -8.0 ± 0.6 |
| O[C@]12CC=N[C@@H](Cl)N1C2 | -42.1 ± 0.6 |
| CC(/N=C\Cl)N1CC1=O | -31.2 ± 0.6 |
| CC(/N=C\Cl)N1C=C1O | 13.9 ± 0.6 |
| OC1=CN1CC/N=C\Cl | 16.8 ± 0.6 |

Start: C/C=C/O.CO

| product | reaction energy (kcal/mol) |
|---|---|
| CCC(O)OC | -23.0 ± 0.2 |

Start: CCO.O/C=C\C1CC1

| product | reaction energy (kcal/mol) |
|---|---|
| CCOC(CO)C1CC1 | -14.1 ± 0.4 |

Start: OC1C=CCCCN1Cl

| product | reaction energy (kcal/mol) |
|---|---|
| O=C/C=C\CCCNCl | 6.8 ± 0.6 |
| O/C=C/CCC/C=N/Cl | 4.7 ± 0.6 |
| Cl.OC1C=CCCC=N1 | -11.5 ± 0.6 |
| ClN1CCCC[C@H]2O[C@H]21 | 11.4 ± 0.6 |
| ClN1C=C=CCCC1.O | 38.3 ± 0.6 |
| C=CCCCN(Cl)C=O | -1.1 ± 0.6 |

Start: C=CO.COO

| product | reaction energy (kcal/mol) |
|---|---|
| COC(O)CO | -80.4 ± 0.2 |
| COOC(C)O | -26.8 ± 0.2 |
| COOCCO | -15.1 ± 0.2 |

Start: COC(O)C(C)(C)SC

| product | reaction energy (kcal/mol) |
|---|---|
| CO.CSC(C)(C)C=O | 12.1 ± 0.6 |
| COC(O)=C(C)C.CS | 23.9 ± 0.6 |
| COC=O.CSC(C)C | 1.9 ± 0.6 |
| COC(OC)C(C)(C)S | 10.3 ± 0.6 |

Start: Br.O/C=C\O

| product | reaction energy (kcal/mol) |
|---|---|
| Br.O=CCO | -7.0 ± 0.4 |

Start: C1=CCC=C1.N/C=C\O

| product | reaction energy (kcal/mol) |
|---|---|
| N[C@H]1[C@@H](O)[C@H]2C=C[C@@H]1C2 | -24.3 ± 0.6 |
| N[C@H](C=O)[C@@H]1C=CCC1 | -24.5 ± 0.6 |
| N/C=C\OC1CC=CC1 | -11.8 ± 0.6 |